Calculated reaction energies (gas phase, electronic energies; reactants and products apart; closed-shell steps only; ±0.03 eV)

reaction, reaction energy (eV)
BO.FC/C=C/CCl>>OBC(CF)CCCl  -1.51
BO.FC/C=C/CCl>>OBC(CCl)CCF  -1.51
BO.FC/C=C/CCl>>FC[C@@H]1[OH+][BH2-][C@H]1CCl  0.61
BO.ClC/C=C/c1cccs1>>OBC(CCCl)c1cccs1  -1.40
BO.ClC/C=C/c1cccs1>>OBC1CC=C(/C=C/CCl)S1  -0.60
BO.ClC/C=C/c1cccs1>>OBC(/C=C1\CC=CS1)CCl  -0.55
BO.ClC/C=C/c1cccs1>>OB[C@@H]1C=C[C@@H](/C=C/CCl)S1  -0.50
BO.ClC/C=C/c1cccs1>>OBC1(/C=C/CCl)C=CCS1  -0.44
BO.ClC/C=C/c1cccs1>>BOC1(/C=C/CCl)CC=CS1  0.48
BO.C[Si](C)(C)/C=C/CCl>>C[Si](C)(C)CC(BO)CCl  -1.36
BO.C[Si](C)(C)/C=C/CCl>>C[Si](C)(C)/C(BO)=C/CCl.[H][H]  -0.03
BO.C[Si](C)(C)/C=C/CCl>>C[Si](C)(/C=C/CCl)C[BH2-][OH2+]  0.76
BO.C[Si](C)(C)/C=C/CCl>>B=O.C/C=C/[Si](C)(C)C.Cl  -0.21
BO.C[Si](C)(C)/C=C/CCl>>BOC(CCl)C[Si](C)(C)C  -0.70
BO.C[Si](C)(C)/C=C/CCl>>C/C=C/[Si](C)(C)C.OBCl  -1.67
COc1ccc(/C=C/CCl)cc1.NO>>COc1ccc(CC(CCl)NO)cc1  -0.88
COc1ccc(/C=C/CCl)cc1.NO>>COc1ccc(C(CCCl)ON)cc1  -0.71
COc1ccc(/C=C/CCl)cc1.NO>>COc1ccc(CC(CCl)ON)cc1  -0.69
COc1ccc(/C=C/CCl)cc1.NO>>COC1=CC=C(/C=C/CCl)CC1NO  0.35
COc1ccc(/C=C/CCl)cc1.NO>>COC1(NO)C=CC(/C=C/CCl)=CC1  0.48
ClC/C=C\C1CO1.NO>>ON[C@@H](CCCl)[C@H]1CO1  -0.98
ClC/C=C\C1CO1.NO>>NO[C@@H](CCl)C[C@H]1CO1  -0.87
ClC/C=C\C1CO1.NO>>NO[C@@H](CCCl)[C@H]1CO1  -0.84
C#CC/C=C/CCl.NO>>C=C(C/C=C/CCl)ON  -1.43
CC(C)(C)/C=C/CCl.NO>>CC(C)(C)C(CCCl)NO  -0.81
CC(C)(C)/C=C/CCl.NO>>CC(C)(C)C(CCCl)ON  -0.71
ClC/C=C/C1CO1.NO>>NO[C@@H](CCCl)[C@@H]1CO1  -0.74